[1,5] shift of a group, calculated reaction energy and barrier (gas phase, no zero-point energy; closed-shell steps only; from a machine-learned potential)

(reaction energy, barrier; kcal/mol)
C=CC(O)c1ccco1 | C=CC1C=C/C(=C/O)O1 | 10 ± 1 | 89 ± 1
C/C=C\C1=C(Cl)C1N | CC(N)/C=C1C=C\1Cl | 14 ± 1 | 62 ± 1
CC(Br)=C=NCN1CC1 | C=[N+]1C[N-]/C(=C(\C)Br)C1 | 8 ± 2 | 52 ± 1
OC(Br)/C=C/c1ccncc1 | O/C=C\C=C1\C=CN=CC1Br | 24 ± 1 | 44 ± 2
OC1C=CC(Cl)=CC1 | OC1CC=CC=C1Cl | -1 ± 1 | 60 ± 1
C=C=C/C(=C\CO)CC | C=C/C(=C\C(=C)O)CC | -19 ± 1 | 42 ± 1
CN(C)C1=CPCC1=O | CN(C)/C(C=P)=C1/CO1 | 61 ± 1 | 77 ± 1
CO/C(C)=N\C(C)=C(C)C | CC(=O)/N=C(/C)C(C)(C)C | -22 ± 1 | 54 ± 1
Nc1on(CF)c(=O)c1F | NC(=O)/C(F)=C1/ON1CF | 31 ± 1 | 38 ± 1
C=C(C)SC#CC=N | C=C(C)NC=C=C=S | -11 ± 1 | 66 ± 1